Partners for CSC(=O)C[SiH3]: lowest calculated barriers found (gas phase, electronic energies; reactants and products apart; closed-shell steps only; ±0.8 kcal/mol)

| partner | products | barrier (kcal/mol) | reaction energy (kcal/mol) |
|---|---|---|---|
| pyrrole | CSC(=O)C[SiH2]C1C=CCN1 | 36.3 | -1.6 |
| aniline | CS[C@](O)(C[SiH3])[C@@H]1C=CC=CC1=N | 37.7 | 22.5 |
| 2-methoxybutadiene | COC1=CCC(C[SiH3])(SC)OC1 | 41.2 | -8.4 |
| phosphine | CSC(O)(P)C[SiH3] | 52.8 | 1.6 |
| trimethylamine | CCC(=O)SC.CN(C)[SiH3] | 83.5 | -14.7 |